Calculated relative energies of isomers, kcal/mol (electronic energies, gas phase; best shapes found; from a machine-learned potential, ±0.7 kcal/mol)

CCC(C)N(C)C(=O)F  0.0
C[C@H]1CC[C@@](O)(F)N1C  8.7
CNC(C)CCC(=O)F  9.5
C[C@H]1[C@H](C)[C@@](O)(F)N1C  24.1

CC#CC1CC(=O)CN(C)C1  0.0
CC#C/C=C/C(=O)CN(C)C  17.4
CC#C/C=C/C(O)=C/N(C)C  20.5

CO[C@H]1C(=O)CC[C@H]1CCl  0.0
COCCC(=O)/C=C/CCl  17.1
COCCC1=CC(CCl)O1  40.9
COCCC(O)=C=CCCl  42.3

CC1=C2C(=S)CC2CN1C  0.0
CN1C[C@H]2C[C@]1(C)C2=C=S  16.1
C=[N+]1C[C@H]2C[C@]1(C)/C2=C/[S-]  33.1

CC(=O)C(C)(O)C#N  0.0
N#C[C@@]1(O)C[C@H]1CO  26.2
C[C@](O)(C#N)[C@@H]1CO1  27.5

C[C@]1(C=O)C[C@H](N)CC12CC2  0.0
CC(=C=O)C1(CC(C)N)CC1  15.1
CC1=C([O-])[NH2+]C(C)CC12CC2  17.9